Calculated reaction path (electronic energies, gas phase; ±0.7 kcal/mol)

C=C([C@H](N)O)[C@@H](S)SCN → C/C(=C/S)C(N)O.NC=S

Start (Å)
C -1.9 -0.5 -0.5
C -0.6 -0.5 -0.8
C 0.0 0.7 -1.6
N 1.0 1.5 -0.8
O -1.0 1.5 -2.1
C 0.3 -1.6 -0.3
S 1.4 -2.3 -1.5
S 1.4 -1.2 1.2
C 0.1 -0.5 2.3
N -0.1 1.0 2.3
H -2.5 0.2 -0.9
H -2.3 -1.4 0.0
H 0.5 0.2 -2.5
H 1.5 0.9 -0.2
H 1.5 2.0 -1.4
H -1.1 2.2 -1.4
H -0.3 -2.4 -0.0
H 2.3 -1.2 -1.6
H 0.5 -0.8 3.3
H -0.8 -1.0 2.1
H -0.3 1.3 1.4
H 0.8 1.4 2.6

Saddle point (Å), 38.9 kcal/mol above the start
C -1.6 -0.6 0.1
C -0.5 -0.7 -0.8
C -0.2 0.5 -1.6
N 1.0 1.2 -1.0
O -1.2 1.4 -1.8
C 0.3 -1.8 -0.6
S 1.7 -2.2 -1.7
S 1.4 -1.1 1.4
C 0.1 -0.2 2.1
N 0.1 1.3 2.2
H -2.3 0.2 0.1
H -2.0 -1.6 0.5
H 0.1 0.1 -2.6
H 1.6 0.6 -0.5
H 1.5 1.7 -1.7
H -1.2 2.0 -1.1
H -0.0 -2.7 -0.2
H 2.1 -0.9 -2.0
H -0.3 -0.6 3.0
H -0.9 -0.4 1.3
H 0.7 1.6 1.5
H 0.4 1.6 3.1

Product (Å), -6.2 kcal/mol from the start
C -2.1 -0.4 -0.2
C -0.8 -0.6 -0.9
C -0.1 0.6 -1.6
N 0.8 1.2 -0.7
O -1.1 1.5 -2.0
C -0.2 -1.8 -0.9
S 1.3 -2.2 -1.8
S 2.6 -0.8 1.7
C 1.5 -0.0 2.6
N 0.6 0.9 2.2
H -2.9 -0.1 -0.9
H -2.4 -1.3 0.4
H 0.3 0.2 -2.6
H 1.5 0.5 -0.5
H 1.3 1.9 -1.2
H -1.4 2.0 -1.2
H -0.7 -2.7 -0.4
H 2.1 -2.0 -0.7
H 1.5 -0.2 3.7
H -1.9 0.4 0.5
H 0.6 1.1 1.3
H 0.0 1.3 2.9

Bond lengths, start to saddle to product (Å; atoms in order): C6–S8 1.83, 2.39, 3.98; C9–H20 1.09, 1.33, 4.06; C1–H20 2.86, 1.36, 1.09